Easiest reactions found, calculated (gas phase, electronic energies; products apart; closed-shell steps only)

CC(C)[SiH2]C(C)(C)C(C)N=O
* C/C=[N+](\[O-])C(C)(C)[SiH2]C(C)C, ΔE -38 ± 3 kJ/mol; barrier 214 ± 3 kJ/mol  ([1,2] shift of a group)

* * *

C=C1C[C@@H](OC)[C@@H](CO)O1
* COC(/C=C/O)CC(C)=O, ΔE -19 ± 2 kJ/mol; barrier 238 ± 2 kJ/mol
* C=C1CC(OC)CO1.C=O, ΔE 95 ± 2 kJ/mol; barrier 452 ± 2 kJ/mol  (loss of formaldehyde)

* * *

CCCCC(O)CCF
* C=C.CCCCC=O.F, ΔE 120 ± 3 kJ/mol; barrier 251 ± 3 kJ/mol
* CCCC/C=C\CF.O, ΔE 67 ± 3 kJ/mol; barrier 293 ± 3 kJ/mol  (loss of water)
* CCCC/C=C/CF.O, ΔE 62 ± 3 kJ/mol; barrier 301 ± 3 kJ/mol  (loss of water)
* CCCCC=O.CCF, ΔE 55 ± 3 kJ/mol; barrier 389 ± 3 kJ/mol
* CCCC.O=CCCF, ΔE 62 ± 3 kJ/mol; barrier 399 ± 3 kJ/mol

* * *

C[C@@H](Br)O[C@]1(C)CO1
* Br.C=COC1(C)CO1, ΔE 102 ± 2 kJ/mol; barrier 155 ± 2 kJ/mol  (loss of hydrogen bromide)
* C[C@@H](Br)O[C@@H](C)C=O, ΔE -64 ± 2 kJ/mol; barrier 187 ± 2 kJ/mol
* C=C(CO)OC(C)Br, ΔE -24 ± 2 kJ/mol; barrier 237 ± 2 kJ/mol

* * *

CN/C(C(C)=N)=C(\C)CCO
* C=C(C)C(NC)C(C)=N.C=O, ΔE 92 ± 3 kJ/mol; barrier 201 ± 3 kJ/mol  (loss of formaldehyde)
* C/N=C(\C(C)=N)C(C)CCO, ΔE -8 ± 3 kJ/mol; barrier 276 ± 3 kJ/mol  ([1,3] hydrogen shift)
* C=O.CNC(C(C)=N)=C(C)C, ΔE 82 ± 3 kJ/mol; barrier 377 ± 3 kJ/mol  (loss of formaldehyde)

* * *

C=C1COCC1COCC
* C=C.C=C1COCC1CO, ΔE 76 ± 2 kJ/mol; barrier 298 ± 2 kJ/mol  (loss of ethylene)
* C=C(C)C(C=O)COCC, ΔE -16 ± 2 kJ/mol; barrier 342 ± 9 kJ/mol
* C=O.CCCC1=CCOC1, ΔE 44 ± 2 kJ/mol; barrier 355 ± 2 kJ/mol  (loss of formaldehyde)
* CCOC[C@@]12COC[C@@H]1C2, ΔE 15 ± 2 kJ/mol; barrier 360 ± 2 kJ/mol
* C=C(C=O)C(C)COCC, ΔE -29 ± 2 kJ/mol; barrier 376 ± 9 kJ/mol
* C=C1COCC1C=O.CC, ΔE 19 ± 2 kJ/mol; barrier 382 ± 9 kJ/mol  (loss of ethane)